Computed activation energies (gas phase, electronic energies)

reactant: CC([CH2:1][O:2][SiH2:3]O)=[CH2:4]
product: CC(=[CH2:1])[CH3:4].O[SiH:3]=[O:2]
bonds: broken C1-O2, Si3-H5; formed C4-H5
barrier: 53.2 ± 0.5 kcal/mol

reactant: C[C:1](CO[SiH2][OH:3])=[CH2:2]
product: C[C:1]1([CH3:2])CO[SiH2][O:3]1
bonds: broken O3-H4; formed C1-O3, C2-H4
barrier: 55.4 ± 0.5 kcal/mol

reactant: C[C:1](CO[SiH2][OH:3])=[CH2:2]
product: C[CH:1]1CO[SiH2][O:3][CH2:2]1
bonds: broken O3-H4; formed C1-H4, C2-O3
barrier: 71.5 ± 0.5 kcal/mol

reactant: C=C(CO[SiH2:1]O)[CH3:2]
product: C=C1CO[SiH:1](O)[CH2:2]1.[H:3][H:4]
bonds: broken Si1-H3, C2-H4; formed Si1-C2, H3-H4
barrier: 73.0 ± 0.5 kcal/mol

reactant: C=C(C)[CH2:1][O:2][SiH2:3]O
product: C=C(C)[CH:1]=[O:2].O[SiH3:3]
bonds: broken C1-H4, O2-Si3; formed Si3-H4
barrier: 75.6 ± 0.5 kcal/mol

reactant: C[C:3]([CH2:1][O:2][SiH2]O)=[CH2:4]
product: C[C:3]1([O:2][SiH2]O)[CH2:1][CH2:4]1
bonds: broken C1-O2; formed C1-C4, O2-C3
barrier: 78.6 ± 2.1 kcal/mol